Calculated relative energies of isomers, kcal/mol (electronic energies, gas phase; best shapes found; ±0.6 kcal/mol)

isomer,energy
C[C@@H]1O[C@H]2CCO[C@@H]1[C@@H]2Cl,0.0
C[C@H](O)[C@@H]1OCCC=C1Cl,6.5
CC(O)/C=C(\Cl)CCC=O,8.1
C/C(O)=C/C(Cl)=C\CCO,10.7

isomer,energy
C=C1CC(C)N=C(C)PN1,0.0
CC1CC(=N)CCC(=P)N1,0.2
C=C1CC(C)NC(=C)PN1,2.8
C=C(C)NPC(=C)/N=C/C,15.3

isomer,energy
CCC(=O)C(C)C(C)C,0.0
CCC(C(C)=O)C(C)C,0.6
C/C=C(\O)C(C)C(C)C,10.9
CC/C(O)=C(\C)C(C)C,12.6

isomer,energy
C=CCc1ccc(C=O)cc1,0.0
O=Cc1ccc(C2CC2)cc1,4.4
C=C/C=C1/C=CC(C=O)=CC1,23.5

isomer,energy
C[C@H]1N=CC=N[C@@H]1C,0.0
C[C@H]1N=CC=N[C@H]1C,0.5
CC1=CN=CCN1C,6.0
CC1C=NC=CN1C,7.1
C[C@H]1CN=C[C@@H]2CN12,18.2
C\C=C/N=C\C=N\C,20.5
CN1CC=N[C@H]2C[C@H]21,24.0
C=C/C=N\C/C=N/C,24.6

isomer,energy
Cl[SiH2]C1CCCCC1,0.0
[SiH3][C@H]1CCCC[C@H]1Cl,36.0
[SiH3]C1(Cl)CCCCC1,36.2
C=C([SiH3])CCCCCl,58.0